Hydrogen transfer between molecules, calculated (gas phase, electronic energies; relative to the pair in contact; products in contact; machine-learned potential, ±0.8 kcal/mol)

(reaction energy, barrier; kcal/mol)
Clc1ccc(-c2ccccn2)cc1.[OH-]>>Clc1c[c-]c(-c2ccccn2)cc1.O  +6  7
CC(=O)c1ccccn1.[OH-]>>CC(=O)C1=C=CC=C[N-]1.O  +3  8
C[O-].O=[N+]([O-])c1ccccn1>>CO.[O-]N([O-])c1cccc#[n+]1  +8  9
C[O-].N#CCc1ccccn1>>CO.N#CCc1c[c-]ccn1  +9  10
CC(C)c1ccccn1.C[O-]>>CC(C)c1c[c-]ccn1.CO  +9  10
CN(C)c1ccccn1.C[O-]>>C=O.CN(C)C1C=CC=C[N-]1  +21  34